[R]C=CC(C)=O with hydrogen fluoride (addition): computed barriers for 7 substituents R (gas phase, no zero-point energy; relative to separate molecules; closed-shell steps only; lowest routes found; machine-learned potential)

R = 4-cyanophenyl: CC(=O)/C=C/c1ccc(C#N)cc1.F → CC(=O)C(F)Cc1ccc(C#N)cc1

| R | barrier (kJ/mol) | reaction energy (kJ/mol) |
|---|---|---|
| H | 207 ± 2 | -57 ± 2 |
| methoxycarbonyl | 208 ± 3 | -48 ± 3 |
| 4-cyanophenyl | 228 ± 4 | -40 ± 4 |
| 4-methylphenyl | 229 ± 4 | -31 ± 4 |
| vinyl | 229 ± 2 | -27 ± 2 |
| 4-methoxyphenyl | 231 ± 4 | -29 ± 4 |
| 2-furyl | 231 ± 3 | -25 ± 3 |